Lowest calculated barriers found (gas phase, electronic energies; products apart; ±0.5 kcal/mol)

{"reactant": "CC(C=O)/C=C\\N", "reactions_kcal_mol": [{"product": "C[C@H]1[C@@H](O)[C@H]1C=N", "reaction_energy": 16, "barrier": 26}, {"product": "C/C(=C/O)CC=N", "reaction_energy": 7, "barrier": 55}, {"product": "C[C@H]1C=CN[C@@H]1O", "reaction_energy": -4, "barrier": 65}, {"product": "C/C=C/C=N.C=O", "reaction_energy": 28, "barrier": 73, "type": "loss of formaldehyde"}, {"product": "CC(/C=C\\N)=C\\O", "reaction_energy": 8, "barrier": 74, "type": "[1,3] hydrogen shift"}]}